Calculated relative energies of isomers, kJ/mol (gas phase, electronic energies; best shapes found; machine-learned potential, ±3 kJ/mol)

isomer,energy
CC1(F)CPCOC1=S,0
C=PCC(C)(F)C(=O)S,1
C=PCC(C)(F)C(O)=S,18
CC(F)(C=S)CPC=O,51
C[C@]1(F)CP2CO[C@@]21S,74
C[C@]1(F)CP2CO[C@]21S,76
C=PCO/C(S)=C(/C)F,141

---

isomer,energy
CB1[C@H](C)[C@H](S)OP1Cl,0
CB(Cl)P1O[C@@H](S)[C@H]1C,28
CB(C(C)C=S)P(O)Cl,35
C[BH-]1C(C)C(=[SH+])OP1Cl,76
C[B-]1=C(C)C(S)[OH+]P1Cl,179